Easiest reactions found, calculated (electronic energies, gas phase; relative to separate molecules; products apart, ions in contact; closed-shell steps only; from a machine-learned potential)

**C=C(F)CC(=C)C(C)N**
1. C[C@H](N)[C@@]12CC[C@]1(F)C2; activation energy 65.9 ± 2.1 kcal/mol   ΔE = 12.5 ± 0.6 kcal/mol
2. C=C1C[C@](C)(F)C[C@H]1N; activation energy 93.3 ± 0.7 kcal/mol   ΔE = -20.0 ± 0.6 kcal/mol


**CCC1=C(C)OC1N**
1. CC/C(=C\N)C(C)=O; activation energy 11.2 ± 0.6 kcal/mol   ΔE = -26.1 ± 0.6 kcal/mol
2. CC#CCC.NC=O; activation energy 57.5 ± 0.6 kcal/mol   ΔE = 4.4 ± 0.6 kcal/mol


**C[C@H](NO)[C@@](O)(S[SiH3])C(=O)Br**
1. Br.CC(NO)C(=O)S[SiH3].[C-]#[O+]; activation energy 31.3 ± 0.8 kcal/mol   ΔE = 11.2 ± 0.8 kcal/mol
2. CC(NO)C(=S)C(=O)Br.O[SiH3]; activation energy 31.9 ± 0.8 kcal/mol   ΔE = 10.8 ± 0.8 kcal/mol
3. C[C@H](NO)[C@@]1(O)S[SiH2]O[C@H]1Br; activation energy 51.5 ± 0.8 kcal/mol   ΔE = -25.9 ± 0.8 kcal/mol
4. CC(NO)C(=O)C(=O)Br.[SiH3]S; activation energy 52.4 ± 0.8 kcal/mol   ΔE = 16.6 ± 0.8 kcal/mol
5. CC=N.O=C(Br)/C(O)=[S+]/[SiH3].[OH-]; activation energy 66.4 ± 2.1 kcal/mol   ΔE = 56.1 ± 2.1 kcal/mol
6. CCC(O)(S[SiH3])C(=O)Br.N=O; activation energy 114.1 ± 0.8 kcal/mol   ΔE = 31.1 ± 0.8 kcal/mol


**C=NP1NC=NN1C**
1. C/N=N/C1CN=PN1; activation energy 28.4 ± 0.6 kcal/mol   ΔE = 9.6 ± 0.6 kcal/mol
2. CN1P=NCN1C=N; activation energy 33.5 ± 0.6 kcal/mol   ΔE = 14.6 ± 0.6 kcal/mol
3. C=N.Cn1ncnp1; activation energy 38.4 ± 0.6 kcal/mol   ΔE = 5.7 ± 0.6 kcal/mol
4. C=N/N=C\N/P=N/C; activation energy 38.4 ± 0.6 kcal/mol   ΔE = 16.3 ± 0.6 kcal/mol
5. C#N.CN1N=CNP1; activation energy 48.1 ± 0.6 kcal/mol   ΔE = 21.5 ± 0.6 kcal/mol
6. C=NP1N[C]NN1C; activation energy 65.7 ± 0.6 kcal/mol   ΔE = 27.9 ± 0.6 kcal/mol
7. C=N/P=N\C/N=N/C; activation energy 67.8 ± 0.6 kcal/mol   ΔE = 37.9 ± 0.6 kcal/mol


**C[C@H]1C[C@](C)(N=S)N1**
1. CC1=[NH+]C(C)CN1[S-]; activation energy 34.4 ± 2.1 kcal/mol   ΔE = -37.3 ± 2.1 kcal/mol
2. CC(=N)C/C(C)=N\S; activation energy 42.7 ± 2.1 kcal/mol   ΔE = -29.2 ± 2.1 kcal/mol
3. C[C@H]1N[C@]2(C)CN2S1; activation energy 61.4 ± 2.1 kcal/mol   ΔE = -19.2 ± 2.1 kcal/mol


**CC(Br)C(F)=S**
1. C/C=C(/F)SBr; activation energy 48.8 ± 2.1 kcal/mol   ΔE = 7.6 ± 0.4 kcal/mol
2. C[C@H]1S[C@@]1(F)Br; activation energy 49.5 ± 0.4 kcal/mol   ΔE = 9.0 ± 0.4 kcal/mol
3. C/C(Br)=C(/F)S; activation energy 63.6 ± 0.4 kcal/mol   ΔE = 9.0 ± 0.4 kcal/mol
4. CC(Br)=C=S.F; activation energy 64.4 ± 0.4 kcal/mol   ΔE = 22.0 ± 0.4 kcal/mol
5. FC(=S)CCBr; activation energy 75.9 ± 0.4 kcal/mol   ΔE = -0.4 ± 0.4 kcal/mol


**C=CC(=S)SC(C)F**
1. CC(F)SC1=CCS1; activation energy 34.1 ± 0.6 kcal/mol   ΔE = 8.5 ± 0.6 kcal/mol
2. C=CC(=S)S.C=CF; activation energy 49.0 ± 0.6 kcal/mol   ΔE = 26.0 ± 0.6 kcal/mol
3. C[CH-][S+]1S/C1=C/CF; activation energy 54.2 ± 0.6 kcal/mol   ΔE = 33.9 ± 0.6 kcal/mol
4. CC(F)=S.CC=C=S; activation energy 54.8 ± 0.6 kcal/mol   ΔE = 23.7 ± 0.6 kcal/mol
5. C=CSC(=S)C=C.F; activation energy 60.6 ± 0.6 kcal/mol   ΔE = 13.9 ± 0.6 kcal/mol
6. C=C=C(S)SC(C)F; activation energy 63.2 ± 0.6 kcal/mol   ΔE = 22.4 ± 0.6 kcal/mol


**CCC1(C)OCC(N)=C1CN**
1. C=C1C(=N)COC1(C)CC.N; activation energy 39.1 ± 0.8 kcal/mol   ΔE = 14.1 ± 0.8 kcal/mol
2. CC[C@]1(C)OC[C@@H](N)[C@@]12CN2; activation energy 90.4 ± 0.8 kcal/mol   ΔE = 19.3 ± 0.8 kcal/mol
3. C[C@]12CC[C@@]1(CN)[C@H](N)CO2; activation energy 106.2 ± 0.8 kcal/mol   ΔE = 10.0 ± 0.8 kcal/mol


**B1C=C2CC2=C1.CC(C)=CCF**
1. CC(C)(CCF)B1C=C2CC2=C1; activation energy -1.1 ± 0.8 kcal/mol   ΔE = -32.2 ± 0.8 kcal/mol
2. CC=C(C)C.FB1C=C2CC2=C1; activation energy 24.9 ± 0.8 kcal/mol   ΔE = -58.4 ± 0.8 kcal/mol


**C/N=C1/OC1Cl.C1=C[C@@H]2C[C@H]12**
1. C=N[C@]1([C@@H]2C[C@@H]3C[C@@H]32)O[C@@H]1Cl; activation energy 30.7 ± 0.8 kcal/mol   ΔE = -46.2 ± 0.8 kcal/mol
2. CN1C(=O)[C@H](Cl)[C@@H]2[C@H]3C[C@H]3[C@@H]21; activation energy 32.2 ± 0.8 kcal/mol   ΔE = -98.7 ± 0.8 kcal/mol


**C=CC(Cl)N=C.CC1=C(S)C1C**
1. C=N[C@H](Cl)[C@@H](C)[C@@]1(C)C(=S)[C@@H]1C; activation energy 24.6 ± 0.8 kcal/mol   ΔE = -40.8 ± 0.8 kcal/mol
2. C=N[C@H](Cl)CC[C@@]1(C)C(=S)[C@@H]1C; activation energy 26.1 ± 0.8 kcal/mol   ΔE = -40.1 ± 0.8 kcal/mol


**CCC[C@H](CCl)O[C@@H](C)N**
1. CC=N.CCCC(O)CCl; activation energy 52.2 ± 0.7 kcal/mol   ΔE = 14.1 ± 0.7 kcal/mol
2. C=CN.CCCC(O)CCl; activation energy 54.9 ± 0.7 kcal/mol   ΔE = 17.1 ± 0.7 kcal/mol
3. C=C(CCC)OC(C)N.Cl; activation energy 58.6 ± 0.7 kcal/mol   ΔE = 11.8 ± 0.7 kcal/mol
4. CC=O.CCCC(N)CCl; activation energy 86.6 ± 0.7 kcal/mol   ΔE = 10.9 ± 0.7 kcal/mol
5. C.CCCC(CCl)OC=N; activation energy 92.8 ± 2.1 kcal/mol   ΔE = 9.2 ± 0.7 kcal/mol